Calculated reaction path (gas phase, no zero-point energy; machine-learned potential, ±0.6 kcal/mol)

CC1=C=C(CN)CCC1O → CCC(=C=C(C)C=O)CN

Reactant (Å):
C 0.27 -1.57 2.44
C -0.32 -0.74 1.35
C -0.04 0.52 1.04
C 0.11 1.12 -0.13
C -0.24 2.54 -0.47
N 0.93 3.24 -1.02
C 0.48 0.17 -1.27
C 0.01 -1.27 -0.98
C -1.02 -1.39 0.17
O -1.43 -2.73 0.36
H 0.86 -0.95 3.11
H -0.50 -2.08 3.01
H 0.93 -2.34 2.03
H -0.55 3.06 0.43
H -1.09 2.53 -1.16
H 1.23 2.79 -1.88
H 0.68 4.18 -1.27
H -0.03 0.55 -2.16
H 1.55 0.19 -1.49
H 0.87 -1.90 -0.70
H -0.42 -1.71 -1.89
H -1.93 -0.85 -0.09
H -0.64 -3.28 0.45

Transition state (Å), 79.1 kcal/mol above it:
C 0.40 -1.30 2.70
C -0.34 -0.69 1.55
C -0.13 0.50 0.99
C 0.06 1.00 -0.21
C -0.31 2.36 -0.72
N 0.89 3.10 -1.11
C 0.67 -0.04 -1.17
C -0.20 -1.28 -1.24
C -1.18 -1.52 0.68
O -1.12 -2.85 0.75
H 1.07 -0.57 3.15
H -0.29 -1.67 3.45
H 0.98 -2.16 2.34
H -0.82 2.91 0.07
H -1.02 2.22 -1.55
H 1.37 2.62 -1.86
H 0.63 4.01 -1.47
H 0.75 0.41 -2.16
H 1.68 -0.30 -0.85
H 0.37 -2.15 -1.60
H -1.08 -1.15 -1.88
H -2.07 -1.04 0.28
H -0.56 -2.34 -0.27

Product (Å), at -22.2 kcal/mol:
C 0.14 -1.44 2.57
C -0.72 -0.97 1.43
C -0.32 -0.16 0.48
C 0.02 0.66 -0.48
C -0.19 2.15 -0.34
N 1.07 2.88 -0.49
C 0.63 0.18 -1.77
C 0.75 -1.33 -1.89
C -2.11 -1.46 1.37
O -2.59 -2.21 2.19
H 1.14 -1.04 2.49
H -0.30 -1.13 3.52
H 0.18 -2.53 2.58
H -0.58 2.35 0.66
H -0.96 2.45 -1.06
H 1.34 2.90 -1.47
H 0.94 3.84 -0.21
H 0.04 0.57 -2.60
H 1.63 0.63 -1.87
H 1.18 -1.61 -2.85
H -0.23 -1.81 -1.81
H -2.70 -1.09 0.51
H 1.38 -1.74 -1.10

Bond lengths, start to saddle to product (Å; atoms in order): C8-C9 1.55, 2.17, 4.34; O10-H23 0.96, 1.27, 5.18; C8-H23 2.55, 1.48, 1.09


CCC#CC1(Cl)CCC1 → CCC#CC1=CCC1.Cl (loss of hydrogen chloride)

Reactant (Å):
C 3.36 0.02 -1.63
C 2.11 0.89 -1.70
C 1.05 0.41 -0.83
C 0.20 -0.03 -0.09
C -0.87 -0.50 0.77
Cl -0.32 -1.98 1.64
C -2.28 -0.74 0.18
C -2.88 -0.17 1.48
C -1.52 0.48 1.77
H 3.75 -0.01 -0.61
H 3.13 -1.01 -1.92
H 4.13 0.40 -2.29
H 1.74 0.93 -2.73
H 2.36 1.92 -1.42
H -2.51 -1.76 -0.12
H -2.43 -0.06 -0.67
H -3.74 0.49 1.38
H -3.11 -0.96 2.19
H -1.46 1.49 1.37
H -1.13 0.46 2.79

Transition state (Å), 51.0 kcal/mol above it:
C 3.27 -0.07 -1.46
C 2.21 0.99 -1.76
C 1.00 0.72 -1.00
C 0.03 0.42 -0.33
C -1.07 0.07 0.42
Cl -0.23 -2.50 1.30
C -2.28 -0.66 0.15
C -2.94 -0.07 1.42
C -1.53 0.47 1.80
H 3.53 -0.07 -0.40
H 2.90 -1.06 -1.72
H 4.16 0.13 -2.04
H 1.97 1.00 -2.82
H 2.58 1.98 -1.50
H -1.82 -1.68 0.48
H -2.72 -0.76 -0.84
H -3.64 0.73 1.21
H -3.37 -0.79 2.10
H -1.43 1.54 1.99
H -1.01 -0.11 2.56

Product (Å), at 13.4 kcal/mol:
C 3.30 -0.15 -1.43
C 2.27 0.93 -1.76
C 1.01 0.73 -1.05
C -0.02 0.54 -0.46
C -1.21 0.32 0.28
Cl -0.75 -3.03 1.53
C -2.41 -0.25 0.00
C -2.97 -0.00 1.38
C -1.59 0.66 1.71
H 3.52 -0.15 -0.36
H 2.92 -1.13 -1.70
H 4.23 0.02 -1.97
H 2.08 0.94 -2.83
H 2.67 1.91 -1.51
H -1.01 -2.00 0.82
H -2.81 -0.71 -0.89
H -3.82 0.68 1.42
H -3.20 -0.89 1.96
H -1.63 1.72 1.93
H -1.01 0.15 2.47

Bond lengths, start to saddle to product (Å; atoms in order): C5-Cl6 1.80, 2.85, 3.61; C7-H15 1.09, 1.17, 2.38; Cl6-H15 2.82, 1.97, 1.29


C=C(C)C[O-] → C=C([CH2-])CO ([1,4] hydrogen shift)

Reactant (Å):
C -1.20 0.55 0.52
O -1.09 1.89 0.47
C -0.04 -0.17 -0.17
C 1.31 0.32 0.25
C -0.21 -1.12 -1.10
H -1.21 0.12 1.56
H -2.13 0.13 0.05
H 2.11 -0.15 -0.33
H 1.32 1.40 0.13
H 1.47 0.11 1.31
H -1.20 -1.42 -1.41
H 0.63 -1.60 -1.59

Transition state (Å), 18.1 kcal/mol above it:
C 1.24 -0.32 -0.09
O 1.29 -1.28 0.91
C -0.22 0.14 -0.20
C -0.86 -0.06 1.10
C -0.77 0.46 -1.39
H 1.58 -0.69 -1.07
H 1.87 0.56 0.16
H -1.95 -0.14 1.07
H 0.14 -1.05 1.30
H -0.53 0.66 1.85
H -0.20 0.37 -2.31
H -1.80 0.79 -1.47

Product (Å), at 8.0 kcal/mol:
C 1.17 -0.19 -0.06
O 1.41 -1.23 0.90
C -0.31 0.13 -0.18
C -0.99 0.20 1.05
C -0.80 0.28 -1.46
H 1.56 -0.51 -1.03
H 1.72 0.70 0.26
H -2.06 0.40 1.07
H 0.53 -1.35 1.30
H -0.44 0.40 1.96
H -0.19 0.02 -2.32
H -1.82 0.59 -1.64

Bond lengths, start to saddle to product (Å; atoms in order): C4-H9 1.09, 1.42, 2.19; O2-H9 2.49, 1.24, 0.97